Calculated reactions, lowest barriers found (gas phase, electronic energies; reactants and products apart; closed-shell steps only)

reaction, barrier, reaction energy (eV)
CS.N=CCBr>>C=S.NCCBr  1.15 ± 0.02  0.32 ± 0.02
CS.N=CCBr>>CSC(N)CBr  1.37 ± 0.02  -0.90 ± 0.02
CS.N=CCBr>>NC(CS)CBr  3.64 ± 0.02  -0.97 ± 0.02
C=CC(=C)C.CC(=N)c1ccccc1>>CC(=N)C1=C[C@H]2CC(C)=CC[C@H]2C=C1  1.69 ± 0.04  -0.43 ± 0.04
C#CC(=N)CC(C)(C)C>>C#C/C(N)=C/C(C)(C)C  3.03 ± 0.03  0.15 ± 0.03
C#CC(=N)CC(C)(C)C>>C=C1CC(C)(C)CC1=N  3.37 ± 0.03  -1.42 ± 0.03
C#CC(=N)CC(C)(C)C>>C=C1N=C1CC(C)(C)C  3.93 ± 0.03  0.53 ± 0.03
C#CC(=N)CC(C)(C)C>>C#CC#N.CC(C)(C)C  4.73 ± 0.09  0.36 ± 0.03
CC(=N)CC(C)=O.CN>>CNC(C)(N)CC(C)=O  1.97 ± 0.03  -0.61 ± 0.03
C=[N+](C)[O-].N=CCCO>>CN1CC(CCO)NO1  1.01 ± 0.03  0.25 ± 0.03
C=[N+](C)[O-].N=CCCO>>C=[N+]([O-])CC(N)CCO  1.19 ± 0.03  -0.77 ± 0.03
C=[N+](C)[O-].N=CCCO>>CN(O)COCCC=N  1.20 ± 0.03  -0.52 ± 0.03
C=[N+](C)[O-].N=CCCO>>CN(O)CC(C=N)CO  1.77 ± 0.03  -0.85 ± 0.03
C#[N+][O-].Cc1ccc(CC=N)cc1>>Cc1ccc(CC2NC=NO2)cc1  0.53 ± 0.04  -1.89 ± 0.04
CN(C)CC=N.CS>>CSC(N)CN(C)C  1.26 ± 0.02  -0.85 ± 0.02
CN(C)CC=N.CS>>[CH2-][SH+]C(N)CN(C)C  1.89 ± 0.02  1.54 ± 0.02
CN(C)CC=N.CS>>C/N=C\CN(C)C.S  3.22 ± 0.02  0.19 ± 0.02
CN(C)CC=N.CS>>CN(C)CC(N)CS  3.66 ± 0.02  -0.95 ± 0.02
CNC.COCC=N>>COCC(N)N(C)C  1.64 ± 0.03  -0.77 ± 0.02
CNC.COCC=N>>COCC(=N)N(C)C.[H][H]  2.95 ± 0.03  0.06 ± 0.02
CNC.COCC=N>>CN(C)CC=N.CO  3.07 ± 0.02  -0.23 ± 0.02
CNC.COCC=N>>CNCC=N.COC  4.55 ± 0.02  -0.01 ± 0.02